[4+2] cycloaddition, calculated (electronic energies, gas phase; relative to separate molecules; from a machine-learned potential, ±4 kJ/mol)

(reaction energy; kJ/mol)
C=C(N)C(=O)S.CC(S)=C=C=O | CC1(S)OC(S)=C(N)CC1=C=O | -100
C=C/C=C/C.C=CC1=NNC1 | C=C[C@@H]1CC=C2CNN2[C@H]1C | -116
FC1C=CSC1.O/C=C\C(F)=S | O[C@@H]1C=C(F)S[C@@H]2SC[C@@H](F)[C@@H]21 | -80
FC1C=CSC1.O/C=C\C(F)=S | O[C@@H]1C=C(F)S[C@@H]2[C@H]1SC[C@@H]2F | -77
CC1=C(CS)C1.ClC1C=CC=C1 | C[C@@]12C[C@]1(CS)[C@H]1C=C[C@@H]2[C@@H]1Cl | -206
C=C/C=C/C.C=CC1=NNC1 | C=C[C@@]12CC=C[C@H](C)N1NC2 | -111